[1,3] shift of a group, calculated (gas phase, electronic energies; closed-shell steps only)

(barrier, reaction energy; kJ/mol)
- CS(=O)N(C(=O)O)C(=O)O → C[S+](/N=C(/[O-])O)OC(=O)O: 176 ± 3, 65 ± 3
- COC1=C2CC2C[SiH2]1 → C[C@]12C[C@H]1C[SiH2]C2=O: 235 ± 2, -192 ± 2
- N#CCN(C#N)C(=O)O → N#CC/N=C(\O)OC#N: 269 ± 3, 125 ± 3
- CN1C=CNCC1Cl → CN1[C@H](Cl)C[C@H]1C=N: 317 ± 9, 70 ± 2